Computed reactions, easiest found (gas phase, electronic energies; reactants and products apart; closed-shell steps only; ±0.7 kcal/mol)

Start: C[C@H]1C(=O)ON(C)[C@@H]1C
* C=N[C@H](C)[C@@H](C)C(=O)O, Ea = 54.8 kcal/mol   ΔE = -25.9 kcal/mol
* C/C=N/C.CC1OC1=O, Ea = 60.8 kcal/mol   ΔE = 23.2 kcal/mol
* CC(=O)[C@H](C)[C@@H](C)N=O, Ea = 101.3 kcal/mol   ΔE = 25.1 kcal/mol

* * *

Start: NCC(F)[BH2-][NH+](CO)CPS
* C=[N+]([BH2-]C(F)CN)CPS.O, Ea = 48.2 kcal/mol   ΔE = 12.9 kcal/mol  (loss of water)
* CO.NCC(F)BNCPS, Ea = 72.4 kcal/mol   ΔE = -8.1 kcal/mol  (loss of methanol)
* CPS.NCC(F)BNCO, Ea = 88.0 kcal/mol   ΔE = -14.1 kcal/mol

* * *

Start: CC/N=C(\C)C(N)=S
* CC/N=C(\C)C(=N)S, Ea = 42.6 kcal/mol   ΔE = 13.2 kcal/mol  ([1,3] hydrogen shift)

* * *

Start: CNCF.O=C(O)C1=NS1
* C[NH+](CF)/C(=N\[S-])C(=O)O, Ea = 23.0 kcal/mol   ΔE = -18.4 kcal/mol
* CN(CF)C(O)(O)C1=NS1, Ea = 34.8 kcal/mol   ΔE = -3.5 kcal/mol  (addition)
* CN(CF)C(=O)C1=NS1.O, Ea = 40.1 kcal/mol   ΔE = -5.9 kcal/mol